Retro-[3+2] cycloaddition, calculated (electronic energies, gas phase; products apart; ±0.7 kcal/mol)

(barrier, reaction energy; kcal/mol)
C[N+]1(C)CC[B-](O)(O)O1>>C=C.CN(C)OB(O)O  23  5
C=C1ONC(Cl)(C=C=N)O1>>C=C=O.[NH+]#C/C=C(\Cl)N[O-]  27  20
O=C1OCN2OC=NN12>>C#N.O=C1N=[N+]([O-])CO1  28  -8
C=C1ONC(Cl)(C=C=N)O1>>C=C=O.[NH+]#C/C=C(/Cl)N[O-]  29  24